[R]C=CS ([1,3] hydrogen shift): computed barriers for 15 substituents R (gas phase, electronic energies; closed-shell steps only; lowest routes found; machine-learned potential, ±1.8 kJ/mol)

R = dimethylamino: CN(C)/C=C/S → CN(C)CC=S

barrier relative to R = H, reaction energy (kJ/mol)
- carboxymethyl  13  -6
- H  0  -11
- 4-methylphenyl  8  8
- 2-hydroxyethyl  21  2
- allyl  -6  -3
- tert-butyl  14  -3
- isopropyl  -9  -4
- propargyl  17  -3
- dimethylamino  27  21
- carbamoyl  8  9
- difluoromethyl  8  -6
- cyanomethyl  10  -1
- cyclobutyl  -11  -2
- aminomethyl  3  -5
- isopropenyl  17  15
(R = H: 231 kJ/mol)